Easiest reactions found, calculated (gas phase, no zero-point energy; reactants and products apart; closed-shell steps only)

# COCC(O)(O)C(C)(C)C
  COCC(=O)C(C)(C)C.O   Ea = 188 ± 2 kJ/mol, reaction energy +47 ± 2 kJ/mol
  CO/C=C(\O)C(C)(C)C.O   Ea = 265 ± 2 kJ/mol, reaction energy +68 ± 2 kJ/mol
  CO/C=C(/O)C(C)(C)C.O   Ea = 302 ± 2 kJ/mol, reaction energy +100 ± 2 kJ/mol
  CC(C)(C)C(=O)O.COC   Ea = 348 ± 2 kJ/mol, reaction energy +3 ± 2 kJ/mol
  CC(C)C.COCC(=O)O   Ea = 368 ± 2 kJ/mol, reaction energy +10 ± 2 kJ/mol
  CC(C)C.COC=C(O)O   Ea = 497 ± 2 kJ/mol, reaction energy +112 ± 2 kJ/mol

# CCCC(O)(O)c1ccc(C#N)cc1
  CCCC(=O)c1ccc(C#N)cc1.O   Ea = 189 ± 4 kJ/mol, reaction energy +27 ± 4 kJ/mol

# COCC(O)O
  COCC=O.O   Ea = 197 ± 1 kJ/mol, reaction energy +54 ± 1 kJ/mol
  CO/C=C\O.O   Ea = 290 ± 1 kJ/mol, reaction energy +72 ± 1 kJ/mol
  CC(=O)O.CO   Ea = 304 ± 1 kJ/mol, reaction energy -55 ± 1 kJ/mol
  CO.OC1CO1   Ea = 310 ± 1 kJ/mol, reaction energy +137 ± 1 kJ/mol
  CO/C=C/O.O   Ea = 319 ± 1 kJ/mol, reaction energy +88 ± 1 kJ/mol
  COCC(=O)O.[H][H]   Ea = 347 ± 1 kJ/mol, reaction energy +47 ± 1 kJ/mol
  COC.O=CO   Ea = 355 ± 1 kJ/mol, reaction energy +14 ± 1 kJ/mol
  C.O=CC(O)O   Ea = 377 ± 9 kJ/mol, reaction energy +8 ± 1 kJ/mol

# Cn1oc(N)nc1=S.NNSCS
  CN1OC(N)=NC1(S)SCSNN   Ea = 113 ± 4 kJ/mol, reaction energy -6 ± 4 kJ/mol
  CN1OC(N)=NC1(S)NNSCS   Ea = 150 ± 4 kJ/mol, reaction energy +4 ± 4 kJ/mol

# C=C(C)[C@@H](C)[C@@H](N)[C@@H](C)Cl
  C=C[C@H](N)[C@H](C)C(=C)C.Cl   Ea = 236 ± 3 kJ/mol, reaction energy +94 ± 3 kJ/mol
  C[C@@H]1C(C)(C)[C@]1(N)[C@@H](C)Cl   Ea = 304 ± 9 kJ/mol, reaction energy +26 ± 3 kJ/mol
  C[C@H]1[C@@H](N)[C@H](Cl)CC1(C)C   Ea = 384 ± 3 kJ/mol, reaction energy -62 ± 3 kJ/mol
  C=C(C)CC.CC(Cl)C=N   Ea = 419 ± 3 kJ/mol, reaction energy +84 ± 3 kJ/mol
  C/C(Cl)=C/N.C=C(C)CC   Ea = 431 ± 9 kJ/mol, reaction energy +77 ± 3 kJ/mol

# NC1(S)COP1
  [NH3+]C1([S-])COP1   Ea = 130 ± 2 kJ/mol, reaction energy +81 ± 2 kJ/mol
  NC1(PS)CO1   Ea = 167 ± 2 kJ/mol, reaction energy +20 ± 2 kJ/mol
  N=C(S)COP   Ea = 179 ± 9 kJ/mol, reaction energy -12 ± 2 kJ/mol
  N=C(S)CPO   Ea = 188 ± 2 kJ/mol, reaction energy -78 ± 2 kJ/mol
  N=C1COP1.S   Ea = 207 ± 2 kJ/mol, reaction energy +72 ± 2 kJ/mol
  NC(=S)COP   Ea = 210 ± 2 kJ/mol, reaction energy -68 ± 2 kJ/mol
  C=O.NC(=P)S   Ea = 238 ± 9 kJ/mol, reaction energy +91 ± 2 kJ/mol
  COPC(=N)S   Ea = 398 ± 2 kJ/mol, reaction energy -18 ± 2 kJ/mol

# C=CCCC(O)O
  C=CCCC=O.O   Ea = 197 ± 1 kJ/mol, reaction energy +45 ± 1 kJ/mol
  C[C@@H]1CC[C@H](O)O1   Ea = 239 ± 1 kJ/mol, reaction energy -55 ± 1 kJ/mol
  C=C(O)O.C=CC   Ea = 278 ± 1 kJ/mol, reaction energy +87 ± 1 kJ/mol
  OC1CCCCO1   Ea = 297 ± 1 kJ/mol, reaction energy -49 ± 1 kJ/mol
  C=CCCC(=O)O.[H][H]   Ea = 338 ± 1 kJ/mol, reaction energy +34 ± 1 kJ/mol
  C=CCC.O=CO   Ea = 349 ± 1 kJ/mol, reaction energy +6 ± 1 kJ/mol
  OC1(O)CCCC1   Ea = 435 ± 2 kJ/mol, reaction energy -77 ± 1 kJ/mol

# C/N=N/OOC.SC1=CON1Cl
  C=NN(OOC)[C@@H]1ON(Cl)[C@H]1S   Ea = 162 ± 4 kJ/mol, reaction energy -75 ± 4 kJ/mol
  C=NN(OOC)C1(S)CON1Cl   Ea = 173 ± 4 kJ/mol, reaction energy -54 ± 4 kJ/mol